Easiest reactions found, calculated (gas phase, electronic energies)

Reactions of CC/C(C)=C1/CC1P

| product | reaction energy (kJ/mol) | barrier (kJ/mol) | kind |
|---|---|---|---|
| CC/C(C)=C\CC=P | -56 ± 2 | 205 ± 2 |  |
| C=C(C=P)C(C)CC | -70 ± 2 | 224 ± 9 |  |
| C=C(CC)/C(C)=C\P | -59 ± 2 | 245 ± 9 |  |